Loss of carbon dioxide: 5 computed examples (electronic energies, gas phase; relative to separate molecules; products apart, ions in contact; closed-shell steps only; ±0.6 kcal/mol)

(barrier, reaction energy; kcal/mol)
CCO.N#CC(=O)O | CCO.O=C=O.[C-]#[NH+] | 17 | 2
CC1=C(C(=O)O)COCS1 | CC1=CCOCS1.O=C=O | 61 | -3
C=[N+](C)CC(=O)O | C=[N+](C)C.O=C=O | 74 | -14
CC(C(=O)O)N(C)S | CCN(C)S.O=C=O | 81 | -5
CC1(C)CCC(=O)OC1 | CC1(C)CCC1.O=C=O | 89 | 4